Easiest reactions found, calculated (electronic energies, gas phase; products apart; closed-shell steps only)

Start: O=C1COC(F)(CO)C1=O

| product | barrier (kcal/mol) | reaction energy (kcal/mol) | kind |
|---|---|---|---|
| C=O.O=C1COC(F)=C1O | 42.2 ± 0.7 | 19.2 ± 0.7 | loss of formaldehyde |
| F.O=C1CO/C(=C/O)C1=O | 54.0 ± 0.7 | 6.4 ± 0.7 | loss of hydrogen fluoride |
| O=C[C@]1(F)OCC(=O)[C@H]1O | 59.1 ± 0.7 | -3.6 ± 0.7 |  |
| O=C1CO[C@]2(F)CO[C@@]12O | 73.3 ± 0.8 | 46.5 ± 0.7 |  |
| O=C1[C@H]2O[C@@H]1[C@](F)(CO)O2 | 76.8 ± 0.8 | 22.4 ± 0.7 |  |
| O=C(CO)C(=O)C(=O)CF | 77.6 ± 0.7 | 5.0 ± 0.7 |  |
| O=C1C(O)=COC1(F)CO | 81.9 ± 0.7 | -3.4 ± 0.7 | [1,3] hydrogen shift |
| O=C(CO)C(=O)/C(F)=C/O | 82.4 ± 0.7 | 2.8 ± 0.7 |  |
| C=O.O=C1COC(F)C1=O | 104.7 ± 0.7 | 23.7 ± 0.7 | loss of formaldehyde |

Start: C=C1C=C[SiH2][C@H](C)[C@H]1C

| product | barrier (kcal/mol) | reaction energy (kcal/mol) | kind |
|---|---|---|---|
| C=C[SiH2]/C=C\C(C)=C/C | 59.1 ± 0.7 | 22.7 ± 0.6 |  |
| C[C@H]1[SiH2]C=C[C@]2(C)C[C@H]12 | 76.1 ± 2.1 | 8.9 ± 0.6 |  |
| C=C1C=C[Si@H](C)C[C@H]1C | 99.8 ± 0.6 | -11.1 ± 0.6 |  |
| C#C[SiH2][C@H](C)[C@@H](C)C=C | 109.8 ± 0.6 | 32.3 ± 0.6 |  |
| C[C@@H]1[C@H]2CC[C@H]1C=C[SiH2]2 | 117.8 ± 0.7 | 64.3 ± 0.7 |  |